Computed reactions and barriers (gas phase, no zero-point energy; products apart)

reactant: C[CH:1]1C=C(N)[B:2]1N
product: C/[CH:1]=C/C(N)=[B:2]\N
bonds: broken C1–B2
barrier: 38.0 ± 0.5 kcal/mol
reaction energy: 30.1 ± 0.5 kcal/mol

reactant: C[CH:1]1C=C(N)[B:2]1[NH2:3]
product: C[CH2:1]/C=C(/N)[B:2]=[NH:3]
bonds: broken C1–B2, N3–H4; formed C1–H4
barrier: 67.8 ± 0.5 kcal/mol
reaction energy: 5.0 ± 0.5 kcal/mol

reactant: CC1C=[C:1](N)[B:2]1[NH2:3]
product: CC(/C=[CH:1]/N)[B:2]=[NH:3]
bonds: broken C1–B2, N3–H4; formed C1–H4
barrier: 73.2 ± 0.5 kcal/mol
reaction energy: 7.0 ± 0.5 kcal/mol

reactant: CC1[CH:1]=[C:2]([NH2:3])[B:4]1N
product: C[C@H]1[C@H:1]([CH:2]=[NH:3])[B:4]1N
bonds: broken C2–B4, N3–H5; formed C1–B4, C2–H5
barrier: 75.6 ± 0.5 kcal/mol
reaction energy: 12.9 ± 0.5 kcal/mol

reactant: CC1[CH:1]=[C:2]([NH2:3])[B:4]1N
product: C[C@H]1[C@@H:1]([CH:2]=[NH:3])[B:4]1N
bonds: broken C2–B4, N3–H5; formed C1–B4, C2–H5
barrier: 75.8 ± 0.5 kcal/mol
reaction energy: 14.9 ± 0.5 kcal/mol

reactant: CC1B(N)C([NH2:2])=[CH:1]1
product: CC1B(N)C(=[NH:2])[CH2:1]1
bonds: broken N2–H3; formed C1–H3
barrier: 76.7 ± 0.5 kcal/mol
reaction energy: 3.7 ± 0.5 kcal/mol


reactant: C[C@H:1]([OH:2])[N:3](C)[C@@H](N)O
product: C[CH:1]=[O:2].C[NH:3]C(N)O
bonds: broken C1–N3, O2–H4; formed N3–H4
barrier: 36.2 ± 0.6 kcal/mol
reaction energy: 11.2 ± 0.6 kcal/mol

reactant: C[C@H](O)N(C)[C@@H:1]([NH2:2])[OH:3]
product: CC(O)N(C)[CH:1]=[NH:2].[OH2:3]
bonds: broken C1–O3, N2–H4; formed O3–H4
barrier: 38.6 ± 0.6 kcal/mol
reaction energy: 2.5 ± 0.6 kcal/mol


reactant: C=C1C(=O)N[C@@](N)(O)[C@H:1]2[O:2][C@H:3]12
product: C=C1C(=O)NC(N)(O)[C:1](=[O:2])[CH2:3]1
bonds: broken C1–H4, O2–C3; formed C3–H4
barrier: 20.1 ± 2.1 kcal/mol
reaction energy: -66.0 ± 0.8 kcal/mol

reactant: C=C1C(=O)N[C@@](N)(O)[C@H:1]2[O:2][C@H:3]12
product: C=C1C(=O)NC(N)(O)[CH2:1][C:3]1=[O:2]
bonds: broken C1–O2, C3–H4; formed C1–H4
barrier: 28.8 ± 2.1 kcal/mol
reaction energy: -69.3 ± 0.8 kcal/mol

reactant: C=C1C(=[O:1])[NH:2][C@@](N)(O)[C@H]2O[C@H]12
product: C=C1C([OH:1])=[N:2][C@@](N)(O)[C@H]2O[C@H]12
bonds: broken N2–H3; formed O1–H3
barrier: 44.2 ± 0.8 kcal/mol
reaction energy: 11.8 ± 0.8 kcal/mol


reactant: CC(=O)[C@@H:1](C=[O:2])[C@H:3](C)[NH2:4]
product: CC(=O)/[CH:1]=C/[OH:2].C[CH:3]=[NH:4]
bonds: broken C1–C3, N4–H5; formed O2–H5
barrier: 33.6 ± 0.6 kcal/mol
reaction energy: 22.2 ± 0.6 kcal/mol

reactant: CC(=O)[C@@H:1](C=[O:2])[C@@H:3](N)[CH3:4]
product: CC(=O)/[CH:1]=C/[OH:2].N[CH:3]=[CH2:4]
bonds: broken C1–C3, C4–H5; formed O2–H5
barrier: 45.4 ± 0.6 kcal/mol
reaction energy: 25.2 ± 0.6 kcal/mol